Isomers by computed energy, kcal/mol (gas phase, no zero-point energy; best shapes found; from a machine-learned potential, ±1 kcal/mol)

| isomer | energy |
|---|---|
| COC(=O)C/N=C(\COC(F)(F)F)OC | 0.0 |
| CO[C@H]1C=N[C@](COC(F)(F)F)(OC)O1 | 14.7 |
| CO/C(O)=C\N=C(/COC(F)(F)F)OC | 24.8 |

| isomer | energy |
|---|---|
| CO/C(C)=N/Cc1ccncc1 | 0.0 |
| C=C(OC)N1CC12C=CN=CC2 | 54.7 |
| CO[C@]1(C)NCC2=C=CN=C[C@@H]21 | 73.1 |